Calculated start, saddle point and product (electronic energies, gas phase; machine-learned potential, ±0.6 kcal/mol)

C=C1[C@@H](S)[C@@H]1N=C=O → N#COCC1=CC1S ([3,3] sigmatropic shift)

13
reactant, positions in Å
C 1.79 -0.88 -0.41
C 0.54 -0.53 -0.15
C -0.84 -0.42 -0.63
S -1.79 -1.92 -0.76
C -0.42 0.10 0.76
N -0.39 1.50 1.00
C 0.33 2.40 0.62
O 0.94 3.35 0.32
H 2.57 -0.70 0.32
H 2.06 -1.35 -1.34
H -1.04 0.34 -1.37
H -2.99 -1.37 -0.53
H -0.79 -0.46 1.60

13
transition state, 56.6 kcal/mol above the reactant
C 1.72 -0.10 -0.32
C 0.43 -0.52 -0.02
C -0.97 -0.54 -0.52
S -1.63 -2.14 -1.02
C -0.52 -0.31 0.89
N -0.50 1.96 1.03
C 0.51 2.01 0.41
O 1.53 1.82 -0.25
H 2.47 -0.12 0.46
H 2.07 -0.14 -1.34
H -1.38 0.31 -1.06
H -2.91 -1.86 -0.77
H -0.85 -0.31 1.91

13
product, 38.3 kcal/mol relative to the reactant
C 1.52 0.14 -0.06
C 0.16 -0.31 0.26
C -1.19 -0.56 -0.32
S -1.39 -1.91 -1.49
C -0.71 -0.80 1.08
N 0.43 3.25 0.38
C 0.94 2.36 -0.17
O 1.51 1.39 -0.80
H 2.12 0.27 0.84
H 2.01 -0.56 -0.73
H -1.84 0.29 -0.53
H -2.61 -2.30 -1.08
H -0.97 -1.20 2.04

Bond lengths, start to saddle to product (Å; atoms in order): C5–N6 1.42, 2.28, 4.27; C1–O8 4.37, 1.93, 1.46